Calculated reactions, lowest barriers found (gas phase, electronic energies; reactants and products apart; closed-shell steps only)

reaction, barrier, reaction energy (kcal/mol)
O=C1CC=C(CCO)C1>>C=C1CCC(=O)C1.C=O,46.2 ± 0.4,22.6 ± 0.4
O=C1CC=C(CCO)C1>>C=CC1=CCC(=O)C1.O,68.7 ± 0.4,8.4 ± 0.4
O=C1CC=C(CCO)C1>>O=C1CCC2(CCO2)C1,70.8 ± 0.4,8.3 ± 0.4
O=C1CC=C(CCO)C1>>C=C(/C=C\C=O)CCO,72.5 ± 0.4,23.7 ± 0.4
O=C1CC=C(CCO)C1>>C=C/C(=C\C=O)CCO,73.7 ± 0.4,21.3 ± 0.4
O=C1CC=C(CCO)C1>>O=C1C[C@@H]2CCO[C@H]2C1,79.0 ± 0.4,1.9 ± 0.4
O=C1CC=C(CCO)C1>>OC/C=C1/C[C@@]2(O)C[C@@H]12,80.5 ± 0.5,47.5 ± 0.4
O=C1CC=C(CCO)C1>>C=O.CC1=CCC(=O)C1,94.2 ± 0.4,18.4 ± 0.4
CC[Si](C)(C)CC>>C=[Si](C)CC.CC,91.4 ± 0.5,50.7 ± 0.5
CC[Si](C)(C)CC>>C.C=[Si](CC)CC,93.1 ± 0.5,51.5 ± 0.5
CC[Si](C)(C)CC>>C.C/C=[Si](\C)CC,94.5 ± 0.5,50.2 ± 0.5
CC[Si](C)(C)CC>>C.C/C=[Si](/C)CC,94.8 ± 0.5,50.7 ± 0.5
CC[Si](C)(C)CC>>C=C.CC[SiH](C)C,95.4 ± 0.5,33.5 ± 0.5
CC[Si](C)(C)CC>>CC.CC=[Si](C)C,96.0 ± 0.5,49.9 ± 0.5
CC[Si](C)(C)CC>>CCC[Si](C)(C)C,118.3 ± 2.2,-2.9 ± 0.5
N=C1C[C@H]2CC[C@H]2C1>>C=C.N=C1CC=CC1,66.6 ± 2.1,21.6 ± 0.6
N=C1C[C@H]2CC[C@H]2C1>>C=C(N)CC1C=CC1,69.6 ± 0.6,23.6 ± 0.6
N=C1C[C@H]2CC[C@H]2C1>>NC1=C[C@@H]2CC[C@@H]2C1,72.0 ± 0.6,0.2 ± 0.6
N=C1C[C@H]2CC[C@H]2C1>>C[C@@H]1CC[C@@H]1CC#N,93.3 ± 0.6,-2.4 ± 0.6
N=C1C[C@H]2CC[C@H]2C1>>N=C1C=CCCCC1,96.5 ± 0.6,-6.4 ± 0.6
N=C1C[C@H]2CC[C@H]2C1>>C[C@@H]1CC[C@@H]1C=C=N,98.2 ± 0.6,24.6 ± 0.6
CCO/C(=C\Br)C(=O)Cl>>C=C.O=C(Cl)C(=O)CBr,46.7 ± 0.6,12.0 ± 0.6
CCO/C(=C\Br)C(=O)Cl>>CCOC(=C=O)C(Cl)Br,47.3 ± 0.6,21.1 ± 0.6
CCO/C(=C\Br)C(=O)Cl>>C=C.O=C(Cl)/C(O)=C/Br,62.1 ± 0.6,13.4 ± 0.6
CCO/C(=C\Br)C(=O)Cl>>CCO[C@@]1(Cl)C(=O)[C@H]1Br,64.2 ± 0.6,35.5 ± 0.6
CCO/C(=C\Br)C(=O)Cl>>CC1OC(Cl)=C(CBr)O1,75.5 ± 2.1,2.6 ± 0.6
CCO/C(=C\Br)C(=O)Cl>>Br.O=C(Cl)C1=CCCO1,83.6 ± 0.7,-0.5 ± 0.6
CCO/C(=C\Br)C(=O)Cl>>OC1(Cl)CCO/C1=C\Br,84.1 ± 0.6,-3.6 ± 0.6
CCO/C(=C\Br)C(=O)Cl>>O/C(Cl)=C1/OCCC1Br,94.0 ± 0.7,-1.7 ± 0.6
C1=C(C2CN2)S1.C1=NN=CON=1>>N#C/N=N/[C@@H](C=O)C(=S)[C@H]1CN1,16.7 ± 0.9,-118.5 ± 0.9
CC[C@@]12NN[C@]1(C#CBr)C[SiH2]2>>C/C=C1/NNC(=C=CBr)C[SiH2]1,32.1 ± 0.8,-29.4 ± 0.8
CC[C@@]12NN[C@]1(C#CBr)C[SiH2]2>>C/C=C1\NNC(=C=CBr)C[SiH2]1,32.1 ± 0.8,-29.9 ± 0.8
O/C=C1/NCO1>>C=[NH+]/C([O-])=C/O,29.4 ± 0.4,-8.7 ± 0.5
O/C=C1/NCO1>>C=O.N=C=CO,47.8 ± 0.5,16.9 ± 0.4
O/C=C1/NCO1>>OCC1=[NH+][CH-]O1,69.3 ± 0.6,29.0 ± 0.4
O/C=C1/NCO1>>O[C@@H]1[C@@H]2OCN12,70.8 ± 0.4,12.8 ± 0.4
C/C=C(Cl)\C(CC)=N\C>>C=C/C(Cl)=C(/CC)NC,30.2 ± 0.7,1.8 ± 0.6
C/C=C(Cl)\C(CC)=N\C>>CCC1=C(Cl)C(C)N1C,44.1 ± 0.6,11.1 ± 0.6
C/C=C(Cl)\C(CC)=N\C>>CC#C/C(CC)=N/C.Cl,66.7 ± 0.7,27.6 ± 0.6
C/C=C(Cl)\C(CC)=N\C>>C=C.CCC(Cl)=C=NC,68.0 ± 0.6,37.2 ± 0.6
CC(O)(Cl)N(N)C(N)=O>>CC(=O)N(N)C(N)=O.Cl,16.6 ± 0.7,-0.1 ± 0.7
CC(O)(Cl)N(N)C(N)=O>>CC(O)(Cl)N(N)C(=N)O,54.4 ± 0.6,22.7 ± 0.7
CC1CNOC=C1CF>>C/C=C(/C=O)CF.C=N,29.6 ± 0.7,-8.0 ± 0.6
CC1CNOC=C1CF>>C/C=C(\C=O)CF.C=N,30.0 ± 0.7,-7.1 ± 0.7
C/C(N=O)=N/C(F)(CO)CF>>CC(/N=C(\F)CF)=N/OCO,47.9 ± 2.1,-20.7 ± 2.1
C/C(N=O)=N/C(F)(CO)CF>>C=O.CC(N=O)/N=C(\F)CF,53.1 ± 2.1,17.8 ± 2.1
C/C(N=O)=N/C(F)(CO)CF>>C=C(N=O)NC(F)(CO)CF,69.1 ± 2.1,-4.3 ± 2.1
CCNC(=O)C=O>>CC/N=C(/O)C=O,51.6 ± 0.5,17.7 ± 0.5
CCNC(=O)C=O>>CC/N=C1\OC1O,53.5 ± 0.5,43.1 ± 0.5
CCNC(=O)C=O>>CCN1C(=O)C1O,55.7 ± 0.5,39.2 ± 0.5
CCNC(=O)C=O>>CCN[C]O.[C-]#[O+],60.8 ± 0.5,39.4 ± 0.5
CCNC(=O)C=O>>C=C.N=C(O)C=O,64.1 ± 0.5,33.5 ± 0.5
CCNC(=O)C=O>>CCOC(=N)C=O,73.6 ± 0.5,17.2 ± 0.5
CCNC(=O)C=O>>C=C.NC(=O)C=O,87.4 ± 0.5,22.8 ± 0.5